Calculated start, saddle point and product (gas phase, electronic energies; ±0.6 kcal/mol)

C=C(C)/N=C\C#N → CC1=NC(C#N)C1 (ring closure (ring of 4))

Reactant (Å):
C 1.24 -0.86 0.23
C -0.07 -0.57 0.23
C -0.98 -0.71 1.40
N -0.74 -0.20 -0.96
C -0.40 0.86 -1.58
C 0.61 1.80 -1.14
N 1.38 2.61 -0.84
H 1.71 -1.21 1.13
H 1.84 -0.77 -0.66
H -1.45 0.25 1.64
H -1.79 -1.41 1.17
H -0.44 -1.07 2.27
H -0.91 1.11 -2.50

Transition state (Å), 37.4 kcal/mol above it:
C 1.08 -0.54 -0.05
C -0.32 -0.49 0.22
C -0.98 -0.81 1.51
N -0.96 -0.10 -0.86
C 0.01 0.61 -1.52
C 0.51 1.85 -0.99
N 0.86 2.89 -0.63
H 1.84 -0.41 0.71
H 1.37 -1.12 -0.92
H -0.87 0.04 2.19
H -2.05 -0.96 1.34
H -0.55 -1.68 1.99
H 0.06 0.55 -2.61

Product (Å), at -0.7 kcal/mol:
C 0.99 -0.19 -0.09
C -0.44 -0.41 0.32
C -1.08 -1.17 1.41
N -1.03 0.29 -0.60
C 0.29 0.63 -1.21
C 0.59 2.06 -1.24
N 0.85 3.18 -1.24
H 1.59 0.40 0.60
H 1.54 -1.06 -0.42
H -0.72 -0.82 2.38
H -2.16 -1.06 1.36
H -0.82 -2.23 1.33
H 0.40 0.21 -2.21

Bond lengths, start to saddle to product (Å; atoms in order): C1–C5 2.99, 2.15, 1.55


[SiH3]NCCC1=NSCCC1 → C=C1CCCSN1.C=N[SiH3]

Reactant (Å):
Si 1.11 3.01 -1.61
N 0.96 1.40 -1.02
C 0.06 0.45 -1.65
C -1.27 0.32 -0.91
C -1.05 -0.29 0.44
N -0.96 0.50 1.45
S -0.58 -0.23 2.96
C 0.73 -1.34 2.39
C 0.26 -2.32 1.31
C -0.98 -1.79 0.56
H 1.72 2.98 -2.96
H -0.18 3.72 -1.75
H 1.97 3.75 -0.67
H 0.99 1.30 -0.02
H 0.53 -0.54 -1.72
H -0.13 0.77 -2.67
H -1.71 1.31 -0.78
H -1.95 -0.31 -1.48
H 1.52 -0.70 2.01
H 1.11 -1.85 3.27
H 1.08 -2.48 0.60
H 0.01 -3.28 1.75
H -1.86 -2.07 1.15
H -1.06 -2.25 -0.42

Transition state (Å), 43.6 kcal/mol above it:
Si 1.04 3.06 -0.98
N 1.12 1.40 -0.54
C 0.74 0.46 -1.41
C -1.17 0.13 -1.22
C -1.17 -0.31 0.10
N -0.81 0.58 1.04
S -0.33 -0.03 2.57
C 0.78 -1.31 1.94
C 0.03 -2.32 1.06
C -1.29 -1.75 0.50
H 1.35 3.26 -2.42
H -0.31 3.64 -0.74
H 1.99 3.83 -0.16
H -0.07 1.23 0.61
H 1.11 -0.55 -1.24
H 0.66 0.69 -2.48
H -1.46 1.16 -1.41
H -1.48 -0.58 -1.98
H 1.56 -0.79 1.38
H 1.24 -1.79 2.81
H 0.68 -2.62 0.24
H -0.21 -3.21 1.63
H -2.04 -1.80 1.28
H -1.63 -2.34 -0.35

Product (Å), at 25.9 kcal/mol:
Si 1.16 3.87 -0.81
N 0.83 2.16 -0.67
C 1.47 1.30 -1.34
C -1.75 -0.40 -1.15
C -1.41 -0.70 0.12
N -0.85 0.24 0.98
S 0.07 -0.33 2.30
C 0.87 -1.72 1.46
C -0.18 -2.72 0.97
C -1.55 -2.07 0.71
H 2.27 4.13 -1.74
H -0.07 4.52 -1.29
H 1.49 4.38 0.54
H -0.40 1.02 0.51
H 1.21 0.24 -1.25
H 2.27 1.54 -2.04
H -1.61 0.59 -1.54
H -2.22 -1.14 -1.77
H 1.45 -1.31 0.63
H 1.57 -2.16 2.17
H 0.18 -3.19 0.05
H -0.30 -3.51 1.71
H -2.09 -1.98 1.65
H -2.14 -2.70 0.04

Changing bonds at start, saddle and product (Å; atoms numbered as listed): N2–H14 1.01, 1.66, 2.05; C3–C4 1.54, 1.95, 3.64; N6–H14 2.57, 1.08, 1.02